Isomers by computed energy, eV (electronic energies, gas phase; best shapes found; ±0.02 eV)

FCOC(=S)Cc1ccc(Cl)cc1  0.00
FCO/C(S)=C/c1ccc(Cl)cc1  0.51
FCOC(=S)C=C1C=CC(Cl)C=C1  1.08
FCOC(=S)/C=C1/C=CC(Cl)=CC1  1.10
FCO[C@@]12CC3=C[C@@H](S1)C(Cl)=C[C@H]32  3.02

CN(C=O)C(=O)C#N  0.00
CNC(=O)C(=O)C#N  0.24
C/N=C\OC(=O)C#N  0.88
C=NC(O)C(=O)C#N  1.26
CN1OC1C(=O)C#N  3.20
CN1O/C1=C(/O)C#N  3.81
CN1[OH+]/C1=C(\[O-])C#N  5.60